Calculated reaction path (gas phase, electronic energies; ±0.7 kcal/mol)

CP(C)[C@@H]1CC[C@@H]([SiH3])C1=O → C=PC.OC1=CCCC1[SiH3]

Start (Å)
O 0.547 -1.584 -1.365
C 0.093 -0.528 -0.989
C 0.118 -0.021 0.449
C -0.704 1.271 0.414
C -0.564 1.784 -1.026
C -0.575 0.508 -1.879
P -0.557 -1.283 1.626
C -0.277 -0.357 3.189
C 0.861 -2.441 1.717
Si 0.229 0.636 -3.569
H 1.164 0.184 0.703
H -0.379 1.998 1.155
H -1.755 1.041 0.613
H -1.352 2.483 -1.303
H 0.392 2.302 -1.141
H -1.608 0.162 -2.010
H -0.947 0.499 3.243
H 0.755 -0.011 3.276
H -0.501 -1.011 4.031
H 0.671 -3.171 2.503
H 0.959 -2.961 0.767
H 1.794 -1.918 1.935
H -0.405 1.749 -4.306
H 0.078 -0.608 -4.341
H 1.661 0.947 -3.381

Saddle point (Å), 50.0 kcal/mol above the start
O 1.154 -1.293 -0.761
C 0.516 -0.170 -0.617
C 0.445 0.550 0.562
C -0.460 1.747 0.391
C -0.773 1.759 -1.124
C -0.466 0.335 -1.633
P -0.749 -1.096 1.721
C 0.053 -0.522 3.276
C 0.140 -2.506 1.341
Si 0.165 0.262 -3.400
H 1.238 0.511 1.294
H 0.016 2.674 0.710
H -1.375 1.633 0.978
H -1.794 2.059 -1.340
H -0.111 2.476 -1.617
H -1.356 -0.307 -1.564
H -0.079 0.552 3.399
H 1.115 -0.766 3.300
H -0.441 -1.024 4.108
H -0.361 -3.265 0.754
H 0.917 -1.881 0.140
H 0.930 -2.861 1.995
H -0.793 0.981 -4.265
H 0.299 -1.127 -3.873
H 1.472 0.948 -3.467

Product (Å), 40.0 kcal/mol from the start
O 0.821 -1.291 -1.029
C 0.373 -0.050 -0.721
C 0.601 0.687 0.373
C -0.180 1.973 0.314
C -0.594 2.059 -1.171
C -0.539 0.612 -1.710
P -0.863 -2.015 1.942
C -0.429 -0.970 3.394
C 0.439 -3.039 1.814
Si 0.051 0.502 -3.489
H 1.222 0.386 1.205
H 0.404 2.842 0.617
H -1.056 1.932 0.970
H -1.572 2.514 -1.315
H 0.134 2.676 -1.700
H -1.523 0.129 -1.647
H -0.525 0.081 3.123
H 0.579 -1.162 3.755
H -1.141 -1.169 4.195
H 0.435 -3.801 1.044
H 1.147 -1.710 -0.225
H 1.302 -3.016 2.470
H -0.804 1.377 -4.321
H -0.023 -0.872 -4.017
H 1.441 0.995 -3.564

Bond lengths, start to saddle to product (Å; atoms in order): C3–P7 1.85, 2.34, 3.45; C9–H21 1.09, 1.56, 2.53; O1–H21 2.57, 1.10, 0.96